Calculated barriers (gas phase, no zero-point energy; ±0.03 eV)

**CC12NCCC1=CN2O**
1. CC1=C(/C=N/O)CCN1; activation energy 0.19 eV
2. C[C@]12NCC[C@H]1C=[N+]2[O-]; activation energy 2.81 eV